Isomers by computed energy, kcal/mol (gas phase, electronic energies; best shapes found; ±0.6 kcal/mol)

CC(C)=CCN(C)C=S  0.0
C=C(C)C1CN(C)CS1  4.6
CC1=CCN(C)CSC1  6.1
C=C(C)CN(C)CC=S  22.5

C[C@H]1CCCC=N[C@H]1O  0.0
CCCCC/C=N\C=O  5.8
CC(C=O)CCCC=N  8.4